Easiest reactions found, calculated (gas phase, no zero-point energy; products apart; closed-shell steps only; from a machine-learned potential)

From CB(C)SC(=O)S

| product | barrier (kJ/mol) | reaction energy (kJ/mol) |
|---|---|---|
| C[B-]1(C)OC(S)=[S+]1 | 34 ± 2 | -13 ± 2 |
| CB(C)SC(O)=S | 138 ± 2 | 24 ± 2 |
| CB(C)S.O=C=S | 152 ± 2 | -40 ± 2 |

From O=NC1CCS1

| product | barrier (kJ/mol) | reaction energy (kJ/mol) |
|---|---|---|
| [O-][N+]1=CCCS1 | 133 ± 9 | -45 ± 2 |
| O=[N+]=CCC[S-] | 143 ± 9 | 102 ± 9 |
| C1CC2SN2O1 | 219 ± 3 | -24 ± 2 |
| O/N=C1\CCS1 | 261 ± 2 | -79 ± 2 |

From CC1=COCC1=O

| product | barrier (kJ/mol) | reaction energy (kJ/mol) |
|---|---|---|
| C/C(C=O)=C1/CO1 | 223 ± 1 | 152 ± 1 |
| Cc1cocc1O | 309 ± 1 | 25 ± 1 |

From C=N/C(C)=C\C(C)(N)F

| product | barrier (kJ/mol) | reaction energy (kJ/mol) |
|---|---|---|
| C=N/C(C)=C\C(C)=N.F | 158 ± 3 | 54 ± 3 |
| CC1=NC[C@H]1[C@](C)(N)F | 173 ± 3 | -8 ± 3 |
| C/N=C(/C)[C@H]1C[C@]1(N)F | 261 ± 3 | 51 ± 3 |
| CC/N=C(C)\C=C(/N)F | 281 ± 3 | -5 ± 3 |
| C/N=C1\C[C@H]1[C@](C)(N)F | 301 ± 3 | 68 ± 3 |
| C/N=C1\C[C@H]1[C@@](C)(N)F | 302 ± 3 | 71 ± 3 |

From CCO[C@H]1NO[C@H](C)B1N

| product | barrier (kJ/mol) | reaction energy (kJ/mol) |
|---|---|---|
| CC1ON=CB1N.CCO | 211 ± 3 | -14 ± 3 |
| CCONC(B=N)OCC | 351 ± 3 | 116 ± 3 |

From C[C@]1(Br)CC(=N)[C@]2(C)N[C@H]12

| product | barrier (kJ/mol) | reaction energy (kJ/mol) |
|---|---|---|
| C[C@H]1C(=N)C[C@](C)(Br)C1=N | 244 ± 9 | -53 ± 3 |
| CC1=NCC(C)(Br)CC1=N | 285 ± 3 | -54 ± 3 |
| C[C@]1(Br)C=C(N)[C@]2(C)N[C@H]12 | 303 ± 3 | 14 ± 3 |
| C[C@H]1N[C@@H]1[C@@](C)(Br)CC#N | 413 ± 3 | 21 ± 3 |